Isomers by computed energy, kcal/mol (gas phase, electronic energies; best shapes found; from a machine-learned potential)

| isomer | energy |
|---|---|
| S=C1C=NNC1=S | 0.0 |
| S=C1C=NN=C1S | 15.7 ± 0.5 |
| S=C1N=NC=C1S | 19.8 ± 0.5 |
| S=C1C=[N+]=NC1[S-] | 56.5 ± 2.1 |
| [N-]=[N+]=CC(=S)[C]S | 61.8 ± 0.5 |

| isomer | energy |
|---|---|
| CC#CC#CCC | 0.0 |
| CC=C=C=C=CC | 9.6 ± 0.3 |
| CC#CC=C1CC1 | 9.8 ± 0.3 |
| CC=C=C=C1CC1 | 19.8 ± 0.3 |

| isomer | energy |
|---|---|
| CNC(N)C(=O)C(C)=O | 0.0 |
| CN[C@@H]1N[C@@]1(O)C(C)=O | 12.4 ± 0.6 |
| CN/C=[NH+]\C(O)=C(\C)[O-] | 22.5 ± 0.6 |
| CN/C=[NH+]\C(O)=C(/C)[O-] | 27.8 ± 0.6 |

| isomer | energy |
|---|---|
| C=C=C(O)CC(C)(C)C | 0.0 |
| CC(C)(C)CC#CCO | 1.6 ± 0.4 |
| CCC(C)(C)C#CCO | 3.1 ± 0.4 |
| CC(C)(C)C/C=C1\CO1 | 9.2 ± 0.4 |
| CC(C)(C)CC1=C(O)C1 | 17.8 ± 0.4 |

| isomer | energy |
|---|---|
| O=CCC1=C(F)C1 | 0.0 |
| FC12C=C1CCO2 | 7.8 ± 0.5 |
| FC12C=C1OCC2 | 17.0 ± 0.5 |

| isomer | energy |
|---|---|
| CC(=O)NCC#C[SiH3] | 0.0 |
| CC(=O)N1C/C1=C\[SiH3] | 18.0 ± 0.6 |
| C=C=C([SiH3])OC(C)=N | 22.9 ± 0.6 |
| C=C(O)NCC#C[SiH3] | 24.6 ± 0.6 |
| CC1(O)NC=C=C1[SiH3] | 51.0 ± 0.6 |

| isomer | energy |
|---|---|
| SCC1CC=NN1 | 0.0 |
| N/N=C\C/C=C/S | 17.1 ± 0.5 |
| SCC1CC=[NH+][N-]1 | 23.2 ± 0.5 |
| N=NC/C=C\CS | 24.9 ± 0.5 |
| SCC1C[C]NN1 | 39.4 ± 0.5 |

| isomer | energy |
|---|---|
| C=C=C(C)N | 0.0 |
| CC#CCN | 2.1 ± 0.3 |
| C/C=C1\CN1 | 11.6 ± 0.3 |
| C=C=[C-]C[NH3+] | 61.7 ± 0.3 |

| isomer | energy |
|---|---|
| C/C(O)=C/CC=C=N | 0.0 |
| CC(=O)CCC#CN | 1.2 ± 0.6 |
| C=C(O)CCC#CN | 12.9 ± 0.6 |
| C/C(O)=C/CC#CN | 13.0 ± 0.6 |
| CC1(O)CC=C=C1N | 23.8 ± 0.6 |

| isomer | energy |
|---|---|
| BOCC | 0.0 |
| C[O+]1[BH2-]C1 | 47.6 ± 0.3 |
| [BH3-][O+]1CC1 | 63.3 ± 0.3 |